Isomers by computed energy, kcal/mol (electronic energies, gas phase; best shapes found)

| isomer | energy |
|---|---|
| C=CC1(C)ONC1=O | 0.0 |
| C/C=C(/C)ON=C=O | 0.9 ± 0.6 |
| C=CC1(C)ON=C1O | 8.4 ± 0.6 |
| C=C/C(C)=C(/[O-])[NH+]=O | 20.4 ± 2.1 |

| isomer | energy |
|---|---|
| C=C(CC(C)C(=O)CO)OC | 0.0 |
| COC1COC(CO)=C(C)C1 | 6.9 ± 0.4 |
| C=C(C)C(CO)O/C=C/OC | 32.3 ± 0.4 |